Lowest calculated barriers found (gas phase, no zero-point energy; relative to separate molecules; products apart, ions in contact; closed-shell steps only; from a machine-learned potential)

reaction, barrier, reaction energy (kcal/mol)
C#CC(=C)C(C)C(N)N>>C#CC(=C)C(C)C=N.N,56.0 ± 0.6,+13.9 ± 0.6
C#CC(=C)C(C)C(N)N>>C#C[C@@]1(C)N[C@@H](N)[C@@H]1C,65.6 ± 2.1,+5.7 ± 0.6
C#CC(=C)C(C)C(N)N>>C=C1C=CN[C@@H](N)[C@@H]1C,80.9 ± 0.6,-36.7 ± 0.6
C#CC(=C)C(C)C(N)N>>C=C1N[C@@H](N)[C@H](C)C1=C,85.4 ± 2.1,-31.5 ± 0.6
BrC1=NOO1.C=C1SC(C)S1>>C[C@H]1S[C@@]2(CON2C(=O)Br)S1,3.5 ± 0.9,-82.1 ± 0.8
BrC1=NOO1.C=C1SC(C)S1>>C=C1SC(C)=[S+]1.[O-]/C(Br)=N\O,13.7 ± 1.2,-33.8 ± 2.1
C/C=C1\OCP1C>>C=[P+](C)/C([O-])=C/C,51.0 ± 2.1,+24.6 ± 0.5
C/C=C1\OCP1C>>C=PC.CC=C=O,57.4 ± 0.5,+14.7 ± 0.5
C/C=C1\OCP1C>>C=O.CC=C=PC,65.6 ± 0.5,+26.2 ± 0.5
C/C=C1\OCP1C>>C.C=CC1=PCO1,73.8 ± 2.1,+17.6 ± 0.5
CC(=O)[C@@]1(N)C[C@H]1CO>>C[C@]1(O)OC[C@@H]2C[C@@]21N,36.8 ± 0.6,-8.0 ± 0.6
CC(=O)[C@@]1(N)C[C@H]1CO>>C[C@@]1(O)N[C@@]12C[C@H]2CO,66.5 ± 0.6,+26.7 ± 0.6
CC(=O)[C@@]1(N)C[C@H]1CO>>C=C(O)[C@@]1(N)C[C@H]1CO,68.0 ± 0.6,+9.5 ± 0.6
CC(=O)[C@@]1(N)C[C@H]1CO>>C.N[C@]12C[C@H]1COC2=O,73.8 ± 0.6,-6.8 ± 0.6
CC(=O)[C@@]1(N)C[C@H]1CO>>CC(=O)OC[C@@H]1C[C@H]1N,85.8 ± 0.6,-9.8 ± 0.6
CC(=O)[C@@]1(N)C[C@H]1CO>>CC(=O)C(=N)CCCO,89.2 ± 0.6,-11.3 ± 0.6
N=C(O)C(O)(F)C(=O)P>>NC(=O)C(O)(F)C(=O)P,36.6 ± 0.6,-15.2 ± 0.6
N=C(O)C(O)(F)C(=O)P>>N=C(O)[C@@]1(F)O[C@@]1(O)P,43.3 ± 0.6,+21.5 ± 0.6
N=C(O)C(O)(F)C(=O)P>>F.N=C(O)C(=O)C(=O)P,51.5 ± 0.6,+14.1 ± 0.6
N=C(O)C(O)(F)C(=O)P>>O=C1N[C@@](O)(P)[C@]1(O)F,53.7 ± 0.6,+3.0 ± 0.6
N=C(O)C(O)(F)C(=O)P>>N/C(O)=C(/O)F.O=C=P,54.2 ± 0.6,+27.8 ± 0.6
N=C(O)C(O)(F)C(=O)P>>N=C(O)C(O)(F)C(O)=P,54.3 ± 0.6,+8.1 ± 0.6
N=C(O)C(O)(F)C(=O)P>>N=C(O)C(=O)F.P.[C-]#[O+],56.3 ± 0.6,+10.1 ± 0.6
C=C(Cl)C1=C(N2C=CC2)C1>>C=C/C=N/C1=C(C(=C)Cl)C1,27.7 ± 0.7,-17.2 ± 0.7
C=C(Cl)C1=C(N2C=CC2)C1>>C=C/C=N\C1=C(C(=C)Cl)C1,40.0 ± 0.7,-17.1 ± 0.7
C=C(Cl)C1=C(N2C=CC2)C1>>C/C(Cl)=C1C=C\1N1C=CC1,58.1 ± 0.7,+3.6 ± 0.7
C=C(Cl)C1=C(N2C=CC2)C1>>C/C(Cl)=C1/C/C1=[N+]1\C=C[CH-]1,59.6 ± 0.8,+39.8 ± 2.1
C=C(Cl)C1=C(N2C=CC2)C1>>C=C(Cl)C1C/C1=[N+]1\C=C[CH-]1,73.4 ± 0.8,+36.3 ± 2.1
CC(C)=NCC(C)O>>C=NC(C)C.CC=O,55.6 ± 0.6,+21.4 ± 0.6
CC(C)=NCC(C)O>>C=CO.C=NC(C)C,65.2 ± 0.6,+30.7 ± 0.6
CC(C)=NCC(C)O>>C=C(C)NCC(C)O,66.3 ± 0.6,+4.8 ± 0.6
CC(C)=NCC(C)O>>C/C=C/N=C(C)C.O,69.3 ± 0.6,+12.7 ± 0.6
CC(C)=NCC(C)O>>C=CCN=C(C)C.O,73.0 ± 0.6,+19.6 ± 0.6
CC/C(Br)=N\O.CCC1[BH2-][NH2+]C1>>BNC[C@@H](CC)[C@](Br)(CC)NO,63.9 ± 0.8,-40.6 ± 0.8